Calculated reaction energies (electronic energies, gas phase; products apart; ±0.6 kcal/mol)

product, reaction energy (kcal/mol)

**CC(=O)NCN=C=N**
C=NC(=N)OC(C)=N	18.2  ([3,3] sigmatropic shift)
C=NC#N.CC(N)=O	17.6
C=NC(C)=O.N=C=N	27.7
CC(=O)NCNC#N	-6.6  ([1,3] shift of a group)
C/C([O-])=N/CNC#[NH+]	60.5  ([1,3] hydrogen shift)
C=C(O)NCN=C=N	25.2  ([1,3] hydrogen shift)
C.N=C=NCN=C=O	18.7  (loss of methane)